Loss of hydrogen bromide, calculated (electronic energies, gas phase; products apart; closed-shell steps only; ±0.6 kcal/mol)

barrier, reaction energy in kcal/mol
O=C(F)OC(O)(Br)Br>>Br.O=C(F)OC(=O)Br  35.4  0.2
C[C@@](Br)(CN)[C@@](C)(Br)CO>>Br.C/C(=C\N)C(C)(Br)CO  41.8  13.0
C#CC(=C=C)CBr>>Br.C#CC(=C)C#C  46.8  20.4
C[C@@](Br)(CN)[C@@](C)(Br)CO>>Br.C=C(CN)C(C)(Br)CO  47.2  14.4
C=C(P)C(Cl)C(C)(C)Br>>Br.C=C(C)C(Cl)C(=C)P  48.3  21.7
C=C1SC1(C)Br>>Br.C=C1SC1=C  51.8  26.3
CC1(Br)CC=COC1>>Br.CC1=CC=COC1  52.9  20.3
CC#CCC(C)Br>>Br.C=CCC#CC  56.6  24.1
C[C@H]1[C@H](Br)[C@@H](C)[C@@H]1C=N>>Br.CC1=C[C@H](C)[C@H]1C=N  60.1  25.6
C[C@H]1CCSC[C@]1(Br)C=N>>Br.CC1CCSCC1=C=N  66.3  24.9
CCCCC(=S)Br>>Br.CC1CCC1=S  66.5  21.6
O=C(F)C1=CNC[C@H](Br)[C@H]1S>>Br.O=C(F)C1=CNC[C@H]2S[C@@H]12  71.2  17.7